Calculated start, saddle point and product (electronic energies, gas phase; machine-learned potential, ±6 kJ/mol)

C/N=C1\CSN=C(CO)O1 → C/N=C(\C=S)OC(=N)CO

Reactant (Å):
C -1.004 2.588 -1.284
N 0.034 1.678 -0.825
C -0.307 0.676 -0.149
C -1.658 0.204 0.278
S -1.877 -1.490 -0.307
N -0.441 -2.183 0.225
C 0.574 -1.464 0.481
C 1.852 -2.055 1.001
O 2.957 -1.718 0.192
O 0.727 -0.114 0.319
H -1.687 2.887 -0.486
H -0.530 3.482 -1.677
H -1.584 2.133 -2.088
H -2.447 0.808 -0.162
H -1.744 0.226 1.365
H 1.753 -3.136 0.994
H 1.997 -1.716 2.032
H 2.976 -0.762 0.102

Transition state (Å), 282 kJ/mol above it:
C -0.996 2.296 -1.620
N 0.014 1.551 -0.891
C -0.354 0.554 -0.218
C -1.757 0.043 -0.055
S -2.345 -0.875 -1.484
N -0.374 -2.053 1.172
C 0.626 -1.313 1.010
C 2.012 -1.713 1.483
O 2.958 -1.590 0.456
O 0.694 -0.074 0.445
H -1.783 2.675 -0.964
H -0.521 3.142 -2.106
H -1.463 1.677 -2.390
H -2.428 0.883 0.121
H -1.851 -0.639 0.792
H 1.992 -2.750 1.800
H 2.252 -1.079 2.341
H 2.912 -0.691 0.120

Product (Å), at 51 kJ/mol:
C -1.923 2.216 0.099
N -0.871 1.270 0.430
C -0.306 0.579 -0.470
C -0.566 0.638 -1.929
S -0.007 -0.422 -3.013
N 0.328 -0.656 2.153
C 0.851 -0.936 1.047
C 1.850 -2.039 0.829
O 1.528 -2.845 -0.282
O 0.671 -0.314 -0.190
H -2.559 2.328 0.972
H -1.479 3.190 -0.112
H -2.549 1.920 -0.742
H -1.181 1.470 -2.253
H -0.271 0.162 2.076
H 1.852 -2.670 1.711
H 2.839 -1.584 0.717
H 1.380 -2.262 -1.033

Bond lengths, start to saddle to product (Å; atoms in order): C4-H15 1.09, 1.09, 4.04; S5-N6 1.68, 3.51, 5.18; N6-H15 2.97, 2.08, 1.02